Computed reactions, easiest found (electronic energies, gas phase; reactants and products apart; closed-shell steps only)

product, barrier, reaction energy (kJ/mol)

C#CCOCP.O=C(F)/C=C\F
O=C(F)CC(F)C=C=COCP	136 ± 4	-133 ± 4
OC(F)(C=C=COCP)/C=C\F	165 ± 4	-27 ± 4
O/C(F)=C/C(F)C#CCOCP	320 ± 4	-14 ± 4
O=C1C(COCP)=C[C@@H](F)[C@H]1F	369 ± 4	-180 ± 4
COCCC(=O)CC(F)F
C=CC(=O)CC(F)F.CO	240 ± 3	+70 ± 3
COCC/C(O)=C\C(F)F	285 ± 3	+38 ± 3
COCC/C(O)=C/C(F)F	287 ± 3	+44 ± 3
COCCC(=O)/C=C/F.F	288 ± 3	+85 ± 3
COCCC(=O)/C=C\F.F	288 ± 3	+90 ± 3
COC/C=C(\O)CC(F)F	314 ± 3	+28 ± 3
CC(F)F.COCC=C=O	391 ± 3	+110 ± 3
CCOC.O=C=CC(F)F	410 ± 3	+124 ± 3
C=NC(Cl)(CC)OCl
C=N/C(=C/C)OCl.Cl	148 ± 2	+75 ± 2
CC/C(Cl)=N/COCl	237 ± 2	-20 ± 2
C/N=C(\Cl)OCl.C=C	246 ± 2	+103 ± 2
C=C(Cl)C(C)O.NCOC#CO
C=C(Cl)[C@@H](C)O[C@@H]([C]O)OCN	182 ± 4	-27 ± 4
C[C@@H](O)[C@@H](Cl)COC#COCN	224 ± 4	-60 ± 4
C[C@@H](O)[C@@H](Cl)CNCOC#CO	231 ± 4	-70 ± 4
CN[Si]1(C)CN1.N=NC1CO1
CN[Si@@]1(C)NCC[C@@H](N=N)O1	156 ± 3	-451 ± 3
N#CCCC(=O)Cc1ccc(F)cc1
N=C=CCC(=O)Cc1ccc(F)cc1	395 ± 4	+107 ± 4
CCCC(=O)Cc1ccc(F)cc1
CCCC(=O)/C=C1/C=CC(F)=CC1	380 ± 4	+109 ± 4
CC1=NOSC1.NOC1=CNC1
C[C@@]1([C@@]2(ON)C=NC2)CSON1	123 ± 4	-79 ± 4
C=C1CSON1C1(ON)CNC1	131 ± 4	-48 ± 4
C[C@@]1([C@]2(ON)C=NC2)CSON1	132 ± 4	-80 ± 4
CC1(N2C=C(ON)C2)CSON1	164 ± 4	-42 ± 4
C[C@@]1(O)C[C@@H]1C(=O)C(=O)Br
CC(=O)C/C=C(\O)C(=O)Br	30 ± 3	-62 ± 3
CC1(O)CC=C(C(=O)Br)O1	123 ± 3	-64 ± 3
C[C@@]12C[C@@H]1C(=O)[C@](O)(Br)O2	196 ± 3	+4 ± 3
C[C@@]12C[C@@H]1[C@@](O)(C(=O)Br)O2	265 ± 3	+74 ± 3
CC1(O)C/C1=C(/O)C(=O)Br	324 ± 3	+75 ± 3
[N-]=[N+]=NCC(=O)CC1CC1
N#N.N=CC(=O)CC1CC1	177 ± 9	-217 ± 3
C=NC(=O)CC1CC1.N#N	181 ± 9	-218 ± 3
N=N/N=C/C(=O)CC1CC1	254 ± 3	+50 ± 3
N=N/N=C\C(=O)CC1CC1	265 ± 3	+69 ± 3
C=N/N=N\C(=O)CC1CC1	269 ± 3	+61 ± 3
[N-]=[N+]=NC/C(O)=C\C1CC1	290 ± 3	+45 ± 3
C/C(O)=N\N.N=C1C=C1
CC(=O)N(N)C1(N)C=C1	38 ± 3	-124 ± 3
CC(=O)NN.N=C1C=C1	49 ± 3	-47 ± 3
CN(C)CC(=O)CCC#N
CN(C)C/C(O)=C/CC#N	170 ± 3	+24 ± 3
CN(C)/C=C(/O)CCC#N	288 ± 3	+38 ± 3
CN(C)/C=C1\CCC(=N)O1	324 ± 3	+38 ± 3
CN(C)/C=C1/CCC(=N)O1	328 ± 3	+33 ± 3
CN(C)CC(=O)CC=C=N	400 ± 3	+121 ± 3
C=CC(=O)CN(C)C.[C-]#[NH+]	440 ± 3	+191 ± 3